Calculated reactions, lowest barriers found (gas phase, electronic energies; relative to separate molecules; products apart, ions in contact; closed-shell steps only)

Reactions of CCO[C@@](C)(N)[C@](C)(P)CC

| product | barrier (kcal/mol) | reaction energy (kcal/mol) | kind |
|---|---|---|---|
| CCC(C)(P)C(C)=N.CCO | 50.5 ± 0.8 | 12.2 ± 0.8 | loss of ethanol |
| CCC(C)P.CCOC(C)=N | 80.0 ± 0.8 | 6.2 ± 0.8 |  |

Reactions of CC1=CSC1(C)OP

| product | barrier (kcal/mol) | reaction energy (kcal/mol) | kind |
|---|---|---|---|
| C/C(C=S)=C(/C)OP | 21.4 ± 0.6 | -5.0 ± 0.6 | ring opening |
| C/C(C=S)=C(\C)OP | 30.9 ± 0.6 | -4.1 ± 0.6 | ring opening |
| CC1=C(C)[S+](P[O-])C1 | 37.2 ± 0.6 | -5.0 ± 0.6 |  |
| CC(=O)C(C)(P)C=S | 37.2 ± 0.6 | -7.0 ± 0.6 |  |

Reactions of CS/N=C(\C)C1CO1

| product | barrier (kcal/mol) | reaction energy (kcal/mol) | kind |
|---|---|---|---|
| CS/N=C(\C)CC=O | 46.4 ± 2.1 | -23.7 ± 0.6 |  |
| CS/N=C(\C)C(C)=O | 61.5 ± 2.1 | -32.7 ± 0.6 |  |
| C.C=C(N=S)C1CO1 | 76.3 ± 0.6 | 37.2 ± 2.1 | loss of methane |

Reactions of NCC/N=C(/O)F

| product | barrier (kcal/mol) | reaction energy (kcal/mol) | kind |
|---|---|---|---|
| F.OC1=NCCN1 | 31.1 ± 0.5 | -4.4 ± 0.5 | loss of hydrogen fluoride |
| F.NCCN=C=O | 31.9 ± 0.5 | -3.5 ± 0.5 | loss of hydrogen fluoride |
| NCCNC(=O)F | 39.6 ± 0.5 | -21.6 ± 0.5 | [1,3] hydrogen shift |

Reactions of CC#C[NH+]1[BH2-]C1.NOC1(Cl)CS1

| product | barrier (kcal/mol) | reaction energy (kcal/mol) | kind |
|---|---|---|---|
| NOC(Cl)CSCC#C[NH+]1[BH2-]C1 | 63.6 ± 2.2 | -20.4 ± 0.8 |  |

Reactions of CCC1=[NH+][BH2-]C1(C)C

| product | barrier (kcal/mol) | reaction energy (kcal/mol) | kind |
|---|---|---|---|
| CCC1NBC1(C)C | 39.1 ± 0.6 | -17.1 ± 0.6 | hydrogen shift |
| CCC12[NH2+][BH-]1C2(C)C | 81.6 ± 0.6 | 20.6 ± 0.6 |  |

Reactions of C=C=C(C=O)N=C

| product | barrier (kcal/mol) | reaction energy (kcal/mol) | kind |
|---|---|---|---|
| C=C1CN=C1C=O | 32.3 ± 0.5 | -8.4 ± 0.5 | ring closure (ring of 4) |
| C=NC1=COC1=C | 39.4 ± 0.5 | 11.3 ± 0.5 | ring closure (ring of 4) |
| C#C/C(=C\O)N=C | 40.4 ± 0.5 | 1.9 ± 0.5 | [1,5] hydrogen shift |
| C#C/C(C=O)=N\C | 42.9 ± 0.5 | -0.7 ± 0.5 | [1,5] hydrogen shift |
| C#N.CC#CC=O | 45.2 ± 0.5 | 2.7 ± 0.5 | loss of hydrogen cyanide |
| C=C=C=NC.[C-]#[O+] | 48.9 ± 0.5 | 8.0 ± 0.5 | loss of carbon monoxide |

Reactions of CC(=O)C1CN=C1C

| product | barrier (kcal/mol) | reaction energy (kcal/mol) | kind |
|---|---|---|---|
| C=N/C(C)=C/C(C)=O | 32.0 ± 0.6 | -3.0 ± 0.6 | ring opening |
| C=C=NC/C=C(\C)O | 58.9 ± 0.6 | 17.0 ± 0.6 |  |
| C[C@]1(O)[C@H]2C=N[C@]21C | 68.9 ± 0.6 | 32.4 ± 0.6 |  |
| C=C1NCC1C(C)=O | 78.5 ± 0.6 | 5.4 ± 0.6 | [1,3] hydrogen shift |
| C[C@@H]1O[C@@]2(C)N=C[C@@H]12 | 79.0 ± 0.6 | 22.1 ± 0.6 |  |

Reactions of CC[C@@H](O)[C@](C)(N)[C@@H](C)O

| product | barrier (kcal/mol) | reaction energy (kcal/mol) | kind |
|---|---|---|---|
| C=C[C@@](C)(N)[C@H](O)CC.O | 75.7 ± 0.7 | 15.5 ± 0.7 | loss of water |
| CC=O.CC[C@@H](O)[C@H](C)N | 98.0 ± 0.7 | 16.3 ± 0.7 | loss of acetaldehyde |

Reactions of Cc1coc(Br)c1.S=C1CCCN1

| product | barrier (kcal/mol) | reaction energy (kcal/mol) | kind |
|---|---|---|---|
| CC1=C[C@@]2(Br)O[C@@H]1S[C@@]21CCCN1 | 25.3 ± 0.9 | 0.8 ± 0.9 | [4+2] cycloaddition |
| CC1=CO[C@@H](Br)[C@@H]1SC1=NCCC1 | 35.1 ± 0.9 | -4.2 ± 0.9 | addition |
| C[C@@H]1C=C(Br)O[C@H]1SC1=NCCC1 | 37.7 ± 0.9 | 2.5 ± 0.9 | addition |
| CC1=COC(Br)(SC2=CCCN2)C1 | 44.6 ± 0.9 | 9.8 ± 0.9 | addition |

Reactions of C=C(C)C(O)=S.C[C@@H]1C=N[C@H]1Cl

| product | barrier (kcal/mol) | reaction energy (kcal/mol) | kind |
|---|---|---|---|
| C=C(C[C@H]1N[C@@H](Cl)[C@@H]1C)C(O)=S | 27.8 ± 0.8 | -24.9 ± 0.8 | addition |

Reactions of C=C1CN=C1F.CSOC=C=O

| product | barrier (kcal/mol) | reaction energy (kcal/mol) | kind |
|---|---|---|---|
| C[S-].O=C1C=[O+]CC12CN=C2F | 25.7 ± 0.8 | -6.9 ± 2.2 |  |
| CSOC1CC2=C(F)N(C2)C1=O | 42.8 ± 0.9 | 8.2 ± 0.8 | [4+2] cycloaddition |